Computed reactions, easiest found (gas phase, electronic energies; reactants and products apart; closed-shell steps only)

Reactions of C=C(S[C@@H](C)N)[C@@H](C)CS
1. CC(=S)C(C)CS.CC=N; barrier 36.3 ± 0.7 kcal/mol; reaction energy 14.1 ± 0.7 kcal/mol
2. C/C=C(\C)SC(C)N.C=S; barrier 37.5 ± 0.7 kcal/mol; reaction energy 27.9 ± 0.7 kcal/mol
3. C=CN.CC(=S)C(C)CS; barrier 44.0 ± 0.7 kcal/mol; reaction energy 17.1 ± 0.7 kcal/mol
4. C=C(S)C(C)CS.CC=N; barrier 45.2 ± 0.7 kcal/mol; reaction energy 19.8 ± 0.7 kcal/mol


Reactions of C=NOC(C)(C)C1=CC1
1. CC(C)=C1CC1CN=O; barrier 31.9 ± 0.6 kcal/mol; reaction energy -9.4 ± 0.6 kcal/mol  ([3,3] sigmatropic shift)
2. C#N.CC(C)(O)C1=CC1; barrier 57.6 ± 0.7 kcal/mol; reaction energy -25.1 ± 0.6 kcal/mol  (loss of hydrogen cyanide)
3. C=C(C)C1=CC1.CN=O; barrier 57.6 ± 0.7 kcal/mol; reaction energy 27.6 ± 0.6 kcal/mol


Reactions of C/C(=C/O)C(N)(N)O
1. C/C(C=O)=C(\N)O.N; barrier 19.7 ± 0.6 kcal/mol; reaction energy 8.4 ± 0.6 kcal/mol  (loss of ammonia)
2. CC(C=O)=C(N)N.O; barrier 26.9 ± 0.6 kcal/mol; reaction energy -2.3 ± 0.6 kcal/mol  (loss of water)
3. C/C(=C/O)C(=N)N.O; barrier 39.9 ± 0.6 kcal/mol; reaction energy 0.2 ± 0.6 kcal/mol  (loss of water)
4. C/C(=C/O)C(N)=O.N; barrier 42.4 ± 0.6 kcal/mol; reaction energy -11.2 ± 0.6 kcal/mol  (loss of ammonia)
5. C/C(=C/O)C(=N)O.N; barrier 51.1 ± 0.6 kcal/mol; reaction energy 10.4 ± 0.6 kcal/mol  (loss of ammonia)


Reactions of F[C@@H]1[C@@H]2NN12
1. N=C/N=C/F; barrier 17.8 ± 0.3 kcal/mol; reaction energy -61.7 ± 0.4 kcal/mol
2. C#N.N=CF; barrier 50.3 ± 2.0 kcal/mol; reaction energy -54.9 ± 0.4 kcal/mol  (loss of hydrogen cyanide)


Reactions of CC(C)(C)/[O+]=C/CB(O)O
1. CC(C)C/[O+]=C/CB(O)O; barrier 38.3 ± 0.7 kcal/mol; reaction energy 7.5 ± 0.7 kcal/mol
2. CC(C)=[O+]C(C)CB(O)O; barrier 61.4 ± 0.7 kcal/mol; reaction energy -3.2 ± 0.7 kcal/mol  ([1,3] shift of a group)


Reactions of [BH3-]OC(=[OH+])CN(C)C
1. [BH3-][OH+]/C(O)=C\N(C)C; barrier 83.2 ± 0.6 kcal/mol; reaction energy 25.5 ± 0.6 kcal/mol  ([1,3] hydrogen shift)


Reactions of CC#CCC#CC(C)=C=O
1. CC1=C=C2CC2=C(C)C1=O; barrier 43.9 ± 0.4 kcal/mol; reaction energy 16.7 ± 0.5 kcal/mol
2. CC#C/C=C\C#CC.[C-]#[O+]; barrier 66.8 ± 0.4 kcal/mol; reaction energy -7.1 ± 0.4 kcal/mol  (loss of carbon monoxide)
3. C=C(C#CCC#CC)C=O; barrier 71.1 ± 0.4 kcal/mol; reaction energy -1.3 ± 0.4 kcal/mol  ([1,3] hydrogen shift)


Reactions of CC(=O)NOC(C)C(=O)O
1. CC(=O)OC(=O)C(C)ON; barrier 42.4 ± 0.7 kcal/mol; reaction energy 10.6 ± 0.7 kcal/mol
2. C/C(O)=N\OC(C)C(=O)O; barrier 44.4 ± 0.7 kcal/mol; reaction energy 3.8 ± 0.7 kcal/mol  ([1,3] hydrogen shift)
3. CC(=N)O.CC(=O)C(=O)O; barrier 47.6 ± 0.7 kcal/mol; reaction energy -22.5 ± 0.7 kcal/mol
4. CC1=C(O)OC(C)(O)NO1; barrier 51.4 ± 0.7 kcal/mol; reaction energy 28.0 ± 0.7 kcal/mol
5. CC(=O)N=O.CC=C(O)O; barrier 62.6 ± 0.7 kcal/mol; reaction energy 59.6 ± 2.1 kcal/mol
6. C.CC(ON=C=O)C(=O)O; barrier 82.3 ± 0.7 kcal/mol; reaction energy 28.5 ± 0.7 kcal/mol  (loss of methane)


Reactions of C=C(O)[C@@](C)(N)[C@]1(C)NO1
1. CC(=O)NC/C(O)=C(/C)N; barrier 37.7 ± 0.7 kcal/mol; reaction energy -60.7 ± 0.7 kcal/mol
2. C=C(O)C(C)(N)/C(C)=[NH+]/[O-]; barrier 48.5 ± 0.7 kcal/mol; reaction energy -4.8 ± 0.7 kcal/mol  (ring opening)
3. C=C(O)C(C)(N)C(=C)NO; barrier 66.2 ± 0.7 kcal/mol; reaction energy 2.1 ± 0.7 kcal/mol


Reactions of CS/C(N)=C(\Cl)CCO
1. C=C(Cl)C(N)SC.C=O; barrier 52.2 ± 0.6 kcal/mol; reaction energy 25.9 ± 0.6 kcal/mol  (loss of formaldehyde)
2. CS[C@@]1(N)OCC[C@@H]1Cl; barrier 53.7 ± 0.6 kcal/mol; reaction energy -11.9 ± 0.7 kcal/mol
3. C=C/C(Cl)=C(\N)SC.O; barrier 71.9 ± 0.6 kcal/mol; reaction energy 11.3 ± 0.6 kcal/mol  (loss of water)
4. CSC(=N)C1(Cl)CC1.O; barrier 72.2 ± 0.6 kcal/mol; reaction energy 14.6 ± 0.6 kcal/mol  (loss of water)
5. C=O.CS/C(N)=C(/C)Cl; barrier 96.4 ± 0.6 kcal/mol; reaction energy 21.4 ± 0.6 kcal/mol  (loss of formaldehyde)


Reactions of CCOC1(F)CCO1
1. CCOC1=CCO1.F; barrier 47.0 ± 0.6 kcal/mol; reaction energy 30.4 ± 0.6 kcal/mol  (loss of hydrogen fluoride)
2. C=C.CCOC(=O)F; barrier 56.3 ± 0.6 kcal/mol; reaction energy -4.3 ± 0.6 kcal/mol  (retro-[2+2] cycloaddition)
3. C=C(F)OCC.C=O; barrier 57.6 ± 0.6 kcal/mol; reaction energy 24.7 ± 0.6 kcal/mol  (retro-[2+2] cycloaddition)
4. C=C.OC1(F)CCO1; barrier 68.8 ± 0.6 kcal/mol; reaction energy 18.1 ± 0.6 kcal/mol  (loss of ethylene)
5. CCF.O=C1CCO1; barrier 70.9 ± 0.6 kcal/mol; reaction energy 0.7 ± 0.6 kcal/mol
6. CCO.FC1=CCO1; barrier 82.2 ± 0.6 kcal/mol; reaction energy 40.4 ± 0.6 kcal/mol  (loss of ethanol)
7. CCO/C(F)=C/CO; barrier 92.9 ± 0.6 kcal/mol; reaction energy 6.1 ± 0.6 kcal/mol


Reactions of ClCCl.O=C1C=NC1F
1. F[C@@H]1N=C[C@]1(Cl)OCCl; barrier 62.0 ± 0.6 kcal/mol; reaction energy -9.7 ± 0.6 kcal/mol
2. O=C(/C=N\CF)C(Cl)Cl; barrier 72.5 ± 0.7 kcal/mol; reaction energy -25.7 ± 0.6 kcal/mol
3. C=NC(F)C(=O)C(Cl)Cl; barrier 76.8 ± 0.6 kcal/mol; reaction energy -23.9 ± 0.6 kcal/mol